Isomers, calculated energies in kJ/mol (electronic energies, gas phase; best shapes found; ±3 kJ/mol)

| isomer | energy |
|---|---|
| CCO/C(C)=C(F)/C=N\O | 0 |
| C=C(OCC)/C(F)=C\NO | 28 |
| CCO/C(C)=C(F)/C=[NH+]\[O-] | 36 |
| CCOC(C)/C(F)=C\N=O | 42 |

---

| isomer | energy |
|---|---|
| C=C1OC(=O)C1=N | 0 |
| O=C=C1NCC1=O | 67 |
| O=C1OC2=C1NC2 | 291 |
| O=C([O-])C1=C2C[NH+]21 | 372 |

---

| isomer | energy |
|---|---|
| CCC(=S)C(O)F | 0 |
| CCC(=S)OCF | 4 |
| CC[C@]1(S)O[C@@H]1F | 70 |

---

| isomer | energy |
|---|---|
| C=C/C=C1/ONC1(C)OC=O | 0 |
| C=CC#CC(C)(O)NOC=O | 27 |
| C=CC#CC(C)(NO)OC=O | 44 |
| C=C/C=C1/N(O)C1(C)OC=O | 56 |